Easiest reactions found, calculated (electronic energies, gas phase; products apart; ±0.5 kcal/mol)

# CCCC(F)S

| product | barrier (kcal/mol) | reaction energy (kcal/mol) |
|---|---|---|
| CCCC=S.F | 46.7 | +12.6 |
| CC/C=C/S.F | 59.2 | +13.4 |
| CC/C=C/F.S | 73.3 | +22.4 |
| CCC(F)CS | 97.7 | -1.3 |
| C=CS.CCF | 103.3 | +25.1 |

* * *

# COC1(S)SCNC1=O

| product | barrier (kcal/mol) | reaction energy (kcal/mol) |
|---|---|---|
| COC1([S-])SC[NH2+]C1=O | 39.0 | +35.1 |
| CO.O=C1NCSC1=S | 40.6 | +8.7 |
| COC(=S)C(=O)NCS | 43.1 | -1.8 |
| COC1(S)SCN=C1O | 52.9 | +8.3 |